[1,5] hydrogen shift, calculated barrier and reaction energy (gas phase, electronic energies; closed-shell steps only; machine-learned potential)

barrier, reaction energy in kcal/mol
Cc1ccc(O)[nH]1 | CC1C=CC(O)=N1 | 44.1 ± 0.5 | +2.1 ± 0.5
C/C=C1\OC(S)N=C1C | CCc1oc(S)nc1C | 73.5 ± 0.6 | -12.6 ± 0.6
C=C/C(C)=C(\N)C(=C)Cl | C=C(Cl)C(=N)/C(C)=C/C | 66.7 ± 0.7 | -2.0 ± 0.6
Cc1ccc(O)[nH]1 | CC1C=CC(=O)N1 | 95.0 ± 0.5 | -8.4 ± 0.5
C=C/C(C)=C(\N)C(=C)Cl | C=C(Cl)C(=N)/C(C)=C\C | 30.8 ± 0.6 | -2.1 ± 0.6
N=C=CNOC(O)C=S | N=C=C[N-]OC(O)C=[SH+] | 36.5 ± 2.1 | +34.0 ± 2.1
C=C/C(Cl)=C/CC | C/C=C/C(Cl)=C\C | 71.9 ± 0.5 | -1.3 ± 0.5
CN/C=C(/C)C#COC | C/N=C/C(C)=C=COC | 36.3 ± 0.7 | -11.9 ± 0.6
CC(C)/C(F)=C\C=O | CC(C)=C(F)/C=C\O | 31.5 ± 0.6 | +4.1 ± 0.6
C=C(CC)C(F)=C=CC | CC#C/C(F)=C(\C)CC | 47.0 ± 0.6 | -4.4 ± 0.6